Calculated reactions, lowest barriers found (gas phase, electronic energies; relative to separate molecules; ±0.04 eV)

From C=C(NF)OC.S=C1ON2CN12
* CO/C(CC1(S)ON2CN21)=N\F, barrier 0.68 eV, ΔE = -1.05 eV  (addition)
* CO/C(CC1(S)ON2CN21)=N/F, barrier 1.09 eV, ΔE = -1.13 eV  (addition)